Calculated reactions, lowest barriers found (gas phase, no zero-point energy; relative to separate molecules; from a machine-learned potential, ±3 kJ/mol)

**O=C1S[C@H]2S[C@@H]12.OC(F)F**

| product | reaction energy (kJ/mol) | barrier (kJ/mol) |
|---|---|---|
| O=C(OC(F)F)[C@@H]1S[C@@H]1S | -75 | 130 |
| O=C([C@@H]1S[C@@H]1S)C(O)(F)F | -54 | 266 |